Calculated reaction energies (electronic energies, gas phase; reactants and products apart; from a machine-learned potential, ±2 kJ/mol)

**C=N[C@H](O)CC[C@H](C)S**
  C=N.CC(S)CCC=O   reaction energy 64 kJ/mol
  C/N=C/O.C=CC(C)S   reaction energy 59 kJ/mol
  C=N/C=C/CC(C)S.O   reaction energy 57 kJ/mol  (loss of water)
  C=NC=O.CCC(C)S   reaction energy 50 kJ/mol

**CCC(O)(CF)SC**
  CCC(=O)CF.CS   reaction energy 51 kJ/mol  (loss of methanethiol)
  CC/C(O)=C/F.CS   reaction energy 90 kJ/mol  (loss of methanethiol)
  C/C=C(\CF)SC.O   reaction energy 65 kJ/mol  (loss of water)
  CC/C(=C/F)SC.O   reaction energy 66 kJ/mol  (loss of water)
  CC.CSC(=O)CF   reaction energy 24 kJ/mol  (loss of ethane)
  CC[C@H](O)[C@@H](F)SC   reaction energy 0 kJ/mol

**C=C(S)OCN.CC1=C(Br)[SiH2]1**
  C[C@H]1[SiH2][C@]1(Br)CC(=S)OCN   reaction energy -155 kJ/mol  (addition)